Lowest calculated barriers found (electronic energies, gas phase; from a machine-learned potential, ±0.6 kcal/mol)

reactant: CCC/C(=C/N)C(C)=S
product: CCC/C(C=N)=C(\C)S
reaction energy: +9.0 kcal/mol
barrier: 10.9 kcal/mol

reactant: CCC/C(=C/N)C(C)=S
product: C=C(S)/C(=C\N)CCC
reaction energy: +12.3 kcal/mol
barrier: 58.0 kcal/mol

reactant: CCC/C(=C/N)C(C)=S
product: CC[C@@H]1/C(=C(/C)S)[C@H]1N
reaction energy: +32.7 kcal/mol
barrier: 63.8 kcal/mol